Lowest calculated barriers found (gas phase, no zero-point energy; products apart; from a machine-learned potential)

Reactions of C[C@H](Cl)C(=O)[C@H](F)C(C)(C)S
- CC(C)=S.CC(Cl)/C(O)=C\F: reaction energy 138 ± 3 kJ/mol, activation energy 189 ± 3 kJ/mol
- C=CC(=O)C(F)C(C)(C)S.Cl: reaction energy 72 ± 3 kJ/mol, activation energy 275 ± 3 kJ/mol
- C/C(Cl)=C(\O)C(F)C(C)(C)S: reaction energy 21 ± 3 kJ/mol, activation energy 302 ± 3 kJ/mol
- CC(Cl)/C(O)=C(\F)C(C)(C)S: reaction energy 42 ± 3 kJ/mol, activation energy 311 ± 3 kJ/mol
- C[C@H](Cl)C(=O)C(C)(C)[C@H](F)S: reaction energy -4 ± 3 kJ/mol, activation energy 350 ± 9 kJ/mol
- C[C@H](Cl)C(=O)[C@H](F)[C@H](C)CS: reaction energy 2 ± 3 kJ/mol, activation energy 406 ± 9 kJ/mol